Loss of isocyanic acid: 8 computed examples (gas phase, no zero-point energy; products apart; closed-shell steps only; from a machine-learned potential)

barrier, reaction energy in kcal/mol
- CC(N=S)OC=N → C/C=N/S.N=C=O: 37.8 ± 2.1, -22.7 ± 2.1
- CC#CC(C)(O)OC(=N)O → CC#CC(C)(O)O.N=C=O: 44.9 ± 0.7, 0.3 ± 0.7
- CC/C(C)=N/SC(=N)O → CC/C(C)=N/S.N=C=O: 53.7 ± 0.6, 7.2 ± 0.6
- C[C@@H](N)[C@@](C)(O)C(N)=O → C[C@@H](N)[C@@H](C)O.N=C=O: 84.2 ± 0.7, 21.0 ± 0.6
- COC(CC(N)=O)OC → COC(C)OC.N=C=O: 87.6 ± 0.6, 16.0 ± 0.6
- COC(CC(N)=O)(OC)C(C)=O → COC(C)(OC)C(C)=O.N=C=O: 89.1 ± 0.8, 16.3 ± 0.8
- CCC(CC(N)=O)(OC)OC → CCC(C)(OC)OC.N=C=O: 90.0 ± 0.8, 17.1 ± 0.8
- COC(C)(OC)C(N)=O → COC(C)OC.N=C=O: 101.8 ± 0.6, 17.2 ± 0.6